[R]C=NC(C)=O ([1,3] hydrogen shift): calculated barriers against R (gas phase, no zero-point energy; closed-shell steps only; lowest routes found)

R = 4-(trifluoromethyl)phenyl: CC(=O)/N=C/c1ccc(C(F)(F)F)cc1 → C=C([O-])/[NH+]=C/c1ccc(C(F)(F)F)cc1

| R | barrier (kJ/mol) | reaction energy (kJ/mol) |
|---|---|---|
| methoxycarbonyl | 256 ± 3 | 113 ± 3 |
| dimethylphosphino | 258 ± 2 | 125 ± 2 |
| 2-thienyl | 259 ± 3 | 129 ± 3 |
| 4-chlorophenyl | 259 ± 4 | 131 ± 4 |
| 4-(trifluoromethyl)phenyl | 260 ± 4 | 133 ± 4 |
| methylthio | 266 ± 2 | 140 ± 2 |
| carboxymethyl | 268 ± 3 | 125 ± 3 |
| dimethylamino | 274 ± 2 | 142 ± 2 |